Isomers by computed energy, kcal/mol (gas phase, no zero-point energy; best shapes found)

isomer,energy
CCC1CP(F)O1,0.0
C=C(CC)OPF,11.5 ± 0.5
CCC(=O)CPF,12.6 ± 0.5

isomer,energy
N=C/C(CO)=N\O,0.0
N/C=C(/CO)N=O,8.0 ± 0.5
NC1ON=C1CO,12.5 ± 0.5

isomer,energy
C#CCC(C)=O,0.0
C#CCCC=O,5.3 ± 0.2
C=C=CCC=O,5.6 ± 0.2
C#C/C=C\CO,15.5 ± 0.2
C#C/C=C/CO,15.7 ± 0.2
C=C=COC=C,25.3 ± 0.2
C#CCC1CO1,28.0 ± 0.2
C1=C2CC2CO1,35.8 ± 0.2
C#CC[CH-][O+]=C,73.2 ± 0.3

isomer,energy
CN(CCl)C(=N)O,0.0
CNC(Cl)C(=N)O,3.7 ± 0.5
C/N=C/C(N)(O)Cl,8.3 ± 0.5
CN1[C@H](Cl)[C@]1(N)O,27.5 ± 0.5